Computed barriers for different R in [R]CS(=O)(=O)Cl with silane (gas phase, no zero-point energy; relative to separate molecules; closed-shell steps only; lowest routes found; machine-learned potential, ±2 kJ/mol)

R = bromo: O=S(=O)(Cl)CBr.[SiH4] → O=S(O)CBr.[SiH3]Cl

barrier, kJ/mol
O=S(=O)(Cl)CBr.[SiH4] → O=S(O)CBr.[SiH3]Cl: 323
CC(C)CS(=O)(=O)Cl.[SiH4] → CC(C)CS(=O)O.[SiH3]Cl: 335
O=S(=O)(Cl)CCl.[SiH4] → O=S(O)CCl.[SiH3]Cl: 321
COCS(=O)(=O)Cl.[SiH4] → COCS(=O)O.[SiH3]Cl: 325
O=S(=O)(Cl)CCCO.[SiH4] → O=S(O)CCCO.[SiH3]Cl: 332